Computed activation energies (electronic energies, gas phase; relative to separate molecules; closed-shell steps only)

C[C@H]1[C@](C)(O)[C@H](F)[N:2]([CH3:3])[O:1]1 → C[C@@H]([C@](C)(O)[C@H](F)[N:2]=[CH2:3])[OH:1] (rearrangement): broken O1–N2, C3–H4; formed O1–H4; Ea = 55.1 ± 0.7 kcal/mol

C[C@H]1ON(C)[C@H](F)[C@:1]1([CH3:2])[OH:3] → C[C@H]1ON(C)[C@H](F)[C:1]1=[CH2:2].[OH2:3] (loss of water): broken C1–O3, C2–H4; formed O3–H4; Ea = 74.5 ± 0.7 kcal/mol

CN1[C@H](F)[C@](C)(O)[C@@H:2]([CH3:1])[O:3]1 → CN([C@H](F)[C@](C)(O)[CH:2]=[CH2:1])[OH:3] (rearrangement): broken C1–H4, C2–O3; formed O3–H4; Ea = 76.9 ± 0.7 kcal/mol


CC(CCF)[BH2:3].N#C[CH:1]1N=[C:2]1F → C[C@H](CCF)[BH:3][C@@H:2](F)/N=[CH:1]/C#N (two become one): broken C1–C2, B3–H4; formed C2–B3, C2–H4; Ea = 49.5 ± 2.2 kcal/mol


NCC(=O)[CH:3]=[CH2:2].NCSCC[NH2:1] → NCSCC[NH:1][CH:3](C(=O)CN)[CH3:2] (addition): broken N1–H4; formed N1–C3, H4–C2; Ea = 49.3 ± 0.9 kcal/mol


N[C@@H]1NN=C(Cl)[C@@H:1]2[O:2][C@H:3]12 → NC1NN=C(Cl)[CH2:1][C:3]1=[O:2] (rearrangement): broken C1–O2, C3–H4; formed C1–H4; Ea = 44.4 ± 0.7 kcal/mol